Addition, calculated (gas phase, no zero-point energy; relative to the pair in contact; closed-shell steps only; machine-learned potential)

barrier, reaction energy in kJ/mol
N#C/C=C/c1ccncc1.[C-]#N | N#C/C=C/C1(C#N)C=C[N-]C=C1 | 109 ± 4 | 67 ± 4
C[S-].N#C/C=C\c1ccc(C#N)cc1 | CSC1C=C(C#N)C=C[C-]1/C=C\C#N | 41 ± 4 | 27 ± 4
C=CC#N.[O-]O | N=C=CCO[O-] | 182 ± 2 | 76 ± 2
CC#[O+].CC(=O)/C=C/C#N | CC(=O)C=C=C=NC(C)=[OH+] | 212 ± 3 | 102 ± 3
C=[NH2+].COC/C=C\C#N | COC/C=C\C#[N+]CN | 19 ± 3 | 13 ± 3
CC#[O+].CC(=O)C/C=C/C#N | CC(=O)C/C=C/C#[N+]C(C)=O | 4 ± 3 | -8 ± 3
CC#C/C=C\C#N.C[S-] | [CH2-]SC(C#N)CC#CC | 82 ± 3 | 54 ± 3
C=CC#N.O=[N+]=O | C=C(C#N)O[NH+]=O | 287 ± 2 | 39 ± 2
C=CC#N.CC#[O+] | C=C=C=NC(C)=[OH+] | 196 ± 2 | 105 ± 2
CC#[O+].N#C/C=C\C(F)(F)F | N#CC(CC#[O+])CC(F)(F)F | 319 ± 3 | 2 ± 3
N#C/C=C/C=O.O=[N+]=O | O=CC=C=C=N[N+](=O)O | 277 ± 3 | 155 ± 3
C=[NH2+].CC(=O)N/C=C/C#N | CC(=O)N/C=C/C#[N+]CN | 8 ± 3 | 1 ± 3
CC#[O+].N#C/C=C/F | CC(=[OH+])N=C=C=CF | 201 ± 2 | 108 ± 2
C/C=C/C#N.[CH2-]C#N | C/C=C/[C-]=N\CC#N | 165 ± 2 | 140 ± 2
CC#[O+].N#C/C=C\CCO | CC(=[OH+])N=C=C=CCCO | 183 ± 3 | 93 ± 3
C=CC#N.O=P([O-])(O)O | CC(C#N)OP(=O)([O-])O | 158 ± 3 | -22 ± 3
N#C/C=C/c1ccc(Cl)cc1.[CH2-]C#N | N#CCC(C#N)[CH-]c1ccc(Cl)cc1 | 6 ± 4 | -70 ± 4
CC#[O+].N#C/C=C\OC(F)(F)F | CC(=O)NC#C/C=[O+]/C(F)(F)F | 472 ± 4 | 87 ± 4
C=C/C=C\C#N.[C-]#N | N#C[CH-]/C=C/CC#N | 55 ± 2 | -43 ± 2